Computed barriers and reaction energies (gas phase, no zero-point energy; relative to separate molecules; machine-learned potential, ±0.8 kcal/mol)

C(#[CH:3])[CH:4]1[C@@H]2C[C@H]21.CC(Br)[CH:1]=[O:2] → C[C@@H](Br)[C@H:1]([OH:2])[CH:3]=C=[C:4]1[C@@H]2C[C@H]21 (addition): broken C4–H5; formed C1–C3, O2–H5; Ea = 32 kcal/mol   energy change -11 kcal/mol

C1[C@H]2C([C:4]#[CH:3])[C@H]12.C[CH:1](Br)C=[O:2] → C/[C:1](Br)=C/[O:2][C:4]([C@H]1[C@@H]2C[C@@H]21)=[CH2:3] (addition): broken C1–H5; formed O2–C4, H5–C3; Ea = 39 kcal/mol   energy change -24 kcal/mol

C(#[CH:3])[CH:4]1[C@@H]2C[C@H:5]21.CC(Br)[CH:1]=[O:2] → C[C@H](Br)[C@H:1]1[O:2][CH:3]=C=[CH:4][C@@H]2C[C@@H:5]21 (two become one): broken C4–C5; formed C1–C5, O2–C3; Ea = 40 kcal/mol   energy change -31 kcal/mol

C1[C@H]2C([C:4]#[CH:3])[C@H]12.C[CH:1](Br)C=[O:2] → C/[C:1](Br)=C/[O:2]/[CH:3]=[CH:4]/C1[C@@H]2C[C@@H]12 (addition): broken C1–H5; formed O2–C3, H5–C4; Ea = 43 kcal/mol   energy change -20 kcal/mol

C(#[CH:3])[CH:4]1[C@@H]2C[C@H]21.CC(Br)[CH:1]=[O:2] → C[C@@H](Br)[CH2:1][O:2][CH:3]=C=[C:4]1[C@@H]2C[C@H]21 (addition): broken C4–H5; formed C1–H5, O2–C3; Ea = 44 kcal/mol   energy change -2 kcal/mol